Computed reactant, transition state and product (gas phase, no zero-point energy; ±3 kJ/mol)

C#CNC(=O)NC(=C)C → C#C/N=C(/O)NC(=C)C ([1,3] hydrogen shift)

Reactant (Å):
N -0.12 -0.05 -0.07
C -0.99 -0.84 -0.76
O -2.07 -0.52 -1.20
N -0.52 -2.15 -0.95
C -0.30 1.31 0.26
C 0.88 1.84 1.02
C -1.37 2.04 -0.05
C 0.65 -2.62 -0.52
C 1.72 -3.00 -0.11
H 0.74 -0.48 0.22
H -1.16 -2.75 -1.44
H 1.79 1.77 0.43
H 1.03 1.28 1.94
H 0.71 2.88 1.28
H -2.20 1.65 -0.60
H -1.38 3.08 0.27
H 2.66 -3.36 0.23

Transition state (Å), 189 kJ/mol above it:
N 0.17 0.02 -0.06
C -0.71 -0.94 -0.31
O -1.98 -0.84 -0.30
N -0.43 -2.21 -0.62
C -0.17 1.37 0.27
C 0.30 1.82 1.61
C -0.89 2.10 -0.59
C 0.78 -2.71 -0.89
C 1.87 -3.16 -1.14
H 1.14 -0.27 -0.01
H -1.74 -2.10 -0.62
H 1.38 1.69 1.71
H -0.17 1.23 2.39
H 0.07 2.87 1.76
H -1.20 1.70 -1.54
H -1.19 3.10 -0.32
H 2.82 -3.57 -1.38

Product (Å), at 42 kJ/mol:
N -0.02 -0.15 -0.06
C -0.73 -1.08 -0.73
O -1.94 -0.71 -1.14
N -0.33 -2.28 -0.99
C -0.31 1.19 0.28
C 0.81 1.80 1.06
C -1.42 1.86 -0.03
C 0.89 -2.61 -0.56
C 2.00 -2.92 -0.17
H 0.88 -0.49 0.23
H -2.31 -1.48 -1.59
H 1.73 1.82 0.47
H 1.01 1.22 1.97
H 0.57 2.81 1.35
H -2.23 1.44 -0.60
H -1.50 2.89 0.30
H 2.96 -3.24 0.15

Changing bonds at start, saddle and product (Å; atoms numbered as listed): N4–H11 1.01, 1.31, 2.21; O3–H11 2.42, 1.32, 0.97


CCC/C(O)=C/F → C=C.C=C(O)CF (loss of ethylene)

Reactant (Å):
C 0.79 -0.75 -1.59
C -0.22 0.37 -1.39
C -0.07 1.04 -0.02
C -0.44 0.14 1.11
O -1.75 -0.23 1.10
C 0.41 -0.28 2.03
F -0.04 -1.11 3.01
H 0.67 -1.53 -0.84
H 0.67 -1.21 -2.58
H 1.81 -0.38 -1.52
H -1.23 -0.02 -1.48
H -0.09 1.12 -2.16
H -0.71 1.92 0.03
H 0.96 1.38 0.12
H -1.90 -0.82 1.85
H 1.46 -0.03 2.11

Transition state (Å), 255 kJ/mol above it:
C 0.73 -0.82 -1.39
C -0.04 0.36 -1.51
C -0.24 1.33 0.13
C -0.52 0.36 1.08
O -1.80 -0.09 1.19
C 0.54 -0.56 1.35
F 0.14 -1.65 2.09
H 0.79 -0.93 0.19
H 0.25 -1.78 -1.49
H 1.79 -0.79 -1.63
H -1.09 0.23 -1.74
H 0.41 1.19 -2.04
H -1.04 2.02 -0.13
H 0.73 1.79 0.21
H -1.79 -0.88 1.74
H 1.46 -0.15 1.73

Product (Å), at 106 kJ/mol:
C 0.73 -1.43 -2.36
C 0.09 -0.30 -2.06
C -0.34 1.94 0.90
C -0.55 0.65 1.17
O -1.76 0.07 0.98
C 0.54 -0.28 1.59
F 0.06 -1.10 2.62
H 0.82 -0.93 0.77
H 0.26 -2.39 -2.22
H 1.73 -1.42 -2.76
H -0.91 -0.30 -1.65
H 0.56 0.66 -2.20
H -1.14 2.56 0.52
H 0.63 2.37 1.04
H -1.78 -0.75 1.49
H 1.40 0.27 1.97

Bond lengths, start to saddle to product (Å; atoms in order): C1–H8 1.09, 1.59, 3.17; C2–C3 1.53, 1.92, 3.73; C6–H8 3.15, 1.24, 1.09


NC(=O)NOC(F)(F)F → N/C(O)=N\OC(F)(F)F ([1,3] hydrogen shift)

Reactant (Å):
N 0.46 0.86 -0.04
C -0.63 1.15 0.83
O -0.66 2.22 1.38
N -1.52 0.15 0.99
O 0.16 -0.12 -1.02
C 1.08 -1.12 -0.95
F 0.77 -1.98 -1.90
F 1.05 -1.74 0.22
F 2.32 -0.69 -1.15
H 0.75 1.70 -0.52
H -2.22 0.28 1.70
H -1.40 -0.74 0.55

Transition state (Å), 185 kJ/mol above it:
N 0.82 -0.30 0.36
C -0.13 -0.54 1.27
O 0.51 -0.91 2.31
N -1.45 -0.42 1.15
O 0.44 -0.39 -1.01
C 0.58 0.83 -1.60
F 1.81 1.31 -1.51
F -0.24 1.74 -1.07
F 0.26 0.67 -2.87
H 1.44 -0.84 1.38
H -2.04 -0.68 1.91
H -1.84 -0.07 0.30

Product (Å), at 30 kJ/mol:
N 0.63 0.16 0.40
C -0.07 -0.64 1.13
O 0.34 -0.87 2.38
N -1.17 -1.34 0.77
O -0.02 0.23 -0.88
C 0.54 1.24 -1.59
F 1.83 1.04 -1.82
F 0.41 2.42 -1.00
F -0.10 1.28 -2.75
H 1.13 -0.35 2.52
H -1.73 -1.70 1.52
H -1.63 -1.05 -0.07

Bond lengths, start to saddle to product (Å; atoms in order): N1–H10 1.01, 1.31, 2.24; O3–H10 2.41, 1.32, 0.96